Calculated relative energies of isomers, kJ/mol (gas phase, electronic energies; best shapes found; machine-learned potential, ±2 kJ/mol)

C=C(C(=O)[SiH3])C(O)/C=C/O < C[C@]1([C@H](O)/C=C/O)[SiH2]C1=O < CC1=C(OC(O)/C=C/O)[SiH2]1
0, 74, 77

CC(=O)C1=C(C)CCC1 < CC1=CCC/C1=C(/C)O < C=C1CCC/C1=C(\C)O
0, 39, 50

C=CC(CC)C(Cl)=C=O < CCC1C(C)=C1C(=O)Cl < C=C1/C(=C(\O)Cl)C1CC
0, 28, 97

O/C=C1/CNCN1 < C=N/C(=C\O)CN < C=NCC(=N)CO < C=NC/C(N)=C/O
0, 14, 16, 23

N#CC1=CCC(=O)O1 < N#Cc1ccc(O)o1 < N#CC(=O)CC=C=O < N#CC(=O)/C=C\C=O < N#CC(=O)C1CC1=O
0, 26, 92, 103, 170

C[C@H]1N[C@](O)(F)C1=N < C/C=C(\NO)C(=N)F < C/C=C(/NO)C(=N)F < C[C@H]1N=C(F)[C@@H]1NO < CC1NC(F)=C1NO < C[CH-]/[NH+]=C(F)\C=N\O < C[CH-]/[NH+]=C(F)\C=N/O
0, 118, 130, 177, 234, 253, 263